Calculated reactions (gas phase, electronic energies; closed-shell steps only; ±2 kJ/mol)

**CCB1C=C(F)CC1**

| product | barrier (kJ/mol) | kind |
|---|---|---|
| C=C(F)C/C=B/CC | 263 |  |
| C=C/C(F)=C\BCC | 291 |  |
| CC.FC1=CB=CC1 | 307 | loss of ethane |